Substituent effects on [R]C(C)CC=O ([1,3] hydrogen shift), computed (electronic energies, gas phase; closed-shell steps only; lowest routes found; from a machine-learned potential, ±0.5 kcal/mol)

R = chloromethyl: CC(CCl)CC=O → CC(/C=C/O)CCl

barrier, reaction energy (kcal/mol)
R = acetoxy, 67, 8
R = bromo, 68, 8
R = chloro, 68, 8
R = trifluoromethoxy, 69, 8
R = methylthio, 69, 8
R = difluoromethyl, 69, 8
R = mercapto, 69, 9
R = silyl, 70, 8
R = fluoro, 70, 8
R = carboxymethyl, 70, 8
R = trimethylsilyl, 70, 7
R = isopropyl, 70, 8
R = propargyl, 70, 9
R = dimethylphosphino, 70, 9
R = methoxy, 70, 7
R = amino, 70, 9
R = chloromethyl, 70, 10
R = ethyl, 70, 8
R = ethynyl, 70, 9
R = formyl, 70, 9
R = propynyl, 70, 9
R = cyano, 70, 9
R = cyclopropyl, 71, 9
R = aminomethyl, 71, 10
R = trifluoromethyl, 71, 9
R = hydroxymethyl, 71, 8
R = dihydroxyboryl, 71, 7
R = carbamoyl, 71, 11
R = fluoromethyl, 71, 9
R = cyanomethyl, 71, 10
R = methoxycarbonyl, 72, 10
R = acetyl, 73, 10
R = H, 74, 9